Computed barriers and reaction energies (electronic energies, gas phase; relative to separate molecules; products apart, ions in contact; closed-shell steps only; from a machine-learned potential)

reactant: C[NH2:2].c1coc(C2=[CH:1]C2)c1
product: C[NH2+:2][CH:1]1C[C-]1c1ccco1
bonds: formed C1–N2
barrier: 27.8 ± 0.7 kcal/mol
reaction energy: +18.2 ± 0.7 kcal/mol

reactant: C1=C([c:1]2cc[cH:2]o2)C1.C[NH2:3]
product: C[NH:3][C:1]1(C2=CC2)C=C[CH2:2]O1
bonds: broken N3–H4; formed C1–N3, C2–H4
barrier: 59.0 ± 0.7 kcal/mol
reaction energy: +2.1 ± 0.7 kcal/mol


reactant: Clc1ccc([CH:2]2[CH2:1]OC[O:3]2)cc1
product: Clc1ccc(/[CH:2]=[CH:1]\OC[OH:3])cc1
bonds: broken C1–H4, C2–O3; formed O3–H4
barrier: 73.9 ± 0.8 kcal/mol
reaction energy: +4.9 ± 0.8 kcal/mol

reactant: Clc1ccc([CH:3]2OC[O:1][CH2:2]2)cc1
product: Clc1ccc([C:3](OC[OH:1])=[CH2:2])cc1
bonds: broken O1–C2, C3–H4; formed O1–H4
barrier: 83.2 ± 0.8 kcal/mol
reaction energy: +2.7 ± 0.8 kcal/mol

reactant: Cl[c:3]1ccc([CH:1]2COC[O:2]2)cc1
product: Cl[C:3]12C=CC(=[CH:1]COC[O:2]1)C=C2
bonds: broken C1–O2; formed O2–C3
barrier: 92.5 ± 0.9 kcal/mol
reaction energy: +54.0 ± 0.9 kcal/mol


reactant: CO[C:1]([O-])(/C=C\[CH2:2]C#N)[O:3]C
product: CO/[C:1]([O-])=C\C=[CH:2]/C#N.C[OH:3]
bonds: broken C1–O3, C2–H4; formed H4–O3
barrier: 12.8 ± 0.8 kcal/mol
reaction energy: -15.7 ± 0.8 kcal/mol

reactant: CO[C:2]([O-])(/[CH:1]=C\CC#N)[O:3][CH3:4]
product: CO[C:2](=O)[O-:3].N#CCC=[CH-:1].[CH3+:4]
bonds: broken C1–C2, O3–C4
barrier: 78.1 ± 2.1 kcal/mol
reaction energy: +67.0 ± 2.1 kcal/mol


reactant: CCC1=C(Cl)[C@@H:1](CNC)[C@H:2]1C
product: CCC(/C(Cl)=[CH:1]\CNC)=[CH:2]\C
bonds: broken C1–C2
barrier: 38.4 ± 0.8 kcal/mol
reaction energy: -1.8 ± 0.8 kcal/mol

reactant: CCC1=C(Cl)[C@@H:1](CNC)[C@H:2]1C
product: CCC(/C(Cl)=[CH:1]/CNC)=[CH:2]/C
bonds: broken C1–C2
barrier: 38.8 ± 0.8 kcal/mol
reaction energy: -4.0 ± 0.8 kcal/mol


reactant: C1OCC([CH:1]2[CH2:2][CH2:3]2)O1
product: C1OCC([CH2:1][CH:3]=[CH2:2])O1
bonds: broken C1–C2, C3–H4; formed C1–H4
barrier: 69.4 ± 0.3 kcal/mol
reaction energy: -5.9 ± 0.3 kcal/mol

reactant: C1CC1[CH:2]1[CH2:1]OC[O:3]1
product: C1CC1/[CH:2]=[CH:1]/OC[OH:3]
bonds: broken C1–H4, C2–O3; formed O3–H4
barrier: 75.8 ± 0.3 kcal/mol
reaction energy: +7.4 ± 0.3 kcal/mol

reactant: C1OC[CH:1]([CH:2]2C[CH2:3]2)O1
product: C1OC/[C:1](=[CH:2]\C[CH3:3])O1
bonds: broken C1–H4, C2–C3; formed C3–H4
barrier: 77.6 ± 2.0 kcal/mol
reaction energy: -9.4 ± 0.3 kcal/mol

reactant: C1CC1[CH:4]1[CH2:3][O:2][CH2:1][O:5]1
product: C1CC1[C:4]([CH3:3])=[O:5].[CH2:1]=[O:2]
bonds: broken C1–O5, O2–C3, C4–H6; formed C3–H6
barrier: 82.5 ± 0.3 kcal/mol
reaction energy: +4.3 ± 0.3 kcal/mol

reactant: C1CC1[CH:2]1CO[CH2:1][O:3]1
product: C1CC1[CH2:2]CO[CH:1]=[O:3]
bonds: broken C1–H4, C2–O3; formed C2–H4
barrier: 87.6 ± 0.3 kcal/mol
reaction energy: -17.7 ± 0.3 kcal/mol


reactant: C1=[C:1]([F:2])C1.C[P:4](C)(C)=[CH2:3]
product: C[P:4](C)(C)([F:2])[CH2:3][C:1]1=CC1
bonds: broken C1–F2; formed C1–C3, F2–P4
barrier: 7.6 ± 0.6 kcal/mol
reaction energy: -55.2 ± 0.6 kcal/mol

reactant: C[P:4](C)(C)=[CH2:3].F[C:2]1=[CH:1]C1
product: C[P:4]1(C)(C)[C:2]2(F)C[CH:1]2[CH2:3]1
bonds: formed C1–C3, C2–P4
barrier: 15.2 ± 0.6 kcal/mol
reaction energy: -42.9 ± 0.6 kcal/mol

reactant: C[P:4](C)(C)=[CH2:3].FC1=[CH:1][CH2:2]1
product: C[P:4](C)(C)([CH:1]1C(F)=[CH:2]1)[CH3:3]
bonds: broken C2–H5; formed C1–P4, H5–C3
barrier: 38.1 ± 0.7 kcal/mol
reaction energy: +3.3 ± 0.6 kcal/mol


reactant: OC[C:2]1=[CH:1]C1.O[BH2:3]
product: OC[C@@H:2]1C[C@H:1]1[BH:3]O
bonds: broken B3–H4; formed C1–B3, C2–H4
barrier: 5.3 ± 0.5 kcal/mol
reaction energy: -63.4 ± 0.5 kcal/mol

reactant: OC[C:2]1=[CH:1]C1.O[BH2:3]
product: OC[C:2]1([BH:3]O)C[CH2:1]1
bonds: broken B3–H4; formed C1–H4, C2–B3
barrier: 5.9 ± 0.5 kcal/mol
reaction energy: -62.5 ± 0.5 kcal/mol

reactant: C1=C(C[OH:1])C1.O[BH2:2]
product: O[BH:2][O:1]CC1=CC1.[H:3][H:4]
bonds: broken O1–H3, B2–H4; formed O1–B2, H3–H4
barrier: 22.6 ± 0.5 kcal/mol
reaction energy: -28.1 ± 0.5 kcal/mol

reactant: OCC1=[CH:1]C1.O[BH2:2]
product: OCC1=[C:1]([BH:2]O)C1.[H:3][H:4]
bonds: broken C1–H3, B2–H4; formed C1–B2, H3–H4
barrier: 36.8 ± 0.5 kcal/mol
reaction energy: -7.8 ± 0.5 kcal/mol


reactant: CS(=O)(C1=[CH:1]C1)=[O:2].[SiH4:3]
product: CS(=O)(=C1C[CH2:1]1)[O:2][SiH3:3]
bonds: broken Si3–H4; formed C1–H4, O2–Si3
barrier: 24.2 ± 0.6 kcal/mol
reaction energy: -30.8 ± 0.6 kcal/mol

reactant: CS(=O)(=O)[C:2]1=[CH:1]C1.[SiH4:3]
product: CS(=O)(=O)[C:2]1([SiH3:3])C[CH2:1]1
bonds: broken Si3–H4; formed C1–H4, C2–Si3
barrier: 29.4 ± 0.6 kcal/mol
reaction energy: -65.7 ± 0.6 kcal/mol


reactant: C[P:1](C)[NH:2]C([SiH3])=[O:3]
product: C[P:1](C)[O:3]C([SiH3])=[NH:2]
bonds: broken P1–N2; formed P1–O3
barrier: 33.7 ± 0.5 kcal/mol
reaction energy: +8.1 ± 0.5 kcal/mol

reactant: CP(C)[NH:1]C([SiH3])=[O:2]
product: CP(C)/[N:1]=C(\[SiH3])[OH:2]
bonds: broken N1–H3; formed O2–H3
barrier: 40.6 ± 0.5 kcal/mol
reaction energy: +9.9 ± 0.5 kcal/mol

reactant: CP(C)[NH:1][C:2](=O)[SiH3:3]
product: CP(C)[NH:1][SiH3:3].[O+]#[C-:2]
bonds: broken N1–C2, C2–Si3; formed N1–Si3
barrier: 45.1 ± 0.5 kcal/mol
reaction energy: -4.3 ± 0.5 kcal/mol

reactant: CP(C)NC(=[O:1])[SiH3:2]
product: CP(C)NC([OH:1])=[SiH2:2]
bonds: broken Si2–H3; formed O1–H3
barrier: 55.4 ± 0.5 kcal/mol
reaction energy: +35.9 ± 0.5 kcal/mol


reactant: COC[C:1]1=CC1.C[NH2:2]
product: COC[C:1]1([NH2+:2]C)[CH-]C1
bonds: formed C1–N2
barrier: 29.5 ± 0.6 kcal/mol
reaction energy: +19.9 ± 0.6 kcal/mol

reactant: C[NH2:3].C[O:2][CH2:1]C1=CC1
product: C[NH:3][CH2:1]C1=CC1.C[OH:2]
bonds: broken C1–O2, N3–H4; formed C1–N3, O2–H4
barrier: 75.0 ± 0.6 kcal/mol
reaction energy: -3.2 ± 0.6 kcal/mol


reactant: C=C[C:2]1=[CH:1]C1.COC(C=[CH2:4])=[CH2:3]
product: C=C[C@:2]12C[C@H:1]1[CH2:4]C=C(OC)[CH2:3]2
bonds: formed C1–C4, C2–C3
barrier: 18.8 ± 0.5 kcal/mol
reaction energy: -65.4 ± 0.4 kcal/mol

reactant: C(C1=[CH:1]C1)=[CH2:2].C=C(OC)[CH:3]=[CH2:4]
product: C=C(OC)[C@H:3]1[CH2:2]C=C2C[C@H:1]2[CH2:4]1
bonds: formed C1–C4, C2–C3
barrier: 20.9 ± 0.5 kcal/mol
reaction energy: -43.0 ± 0.5 kcal/mol

reactant: C=C(OC)[CH:3]=[CH2:4].C=[CH:2]C1=[CH:1]C1
product: C=C(OC)[C@H:3]([C@@H:1]1CC1=[C:2]=C)[CH3:4]
bonds: broken C2–H5; formed C1–C3, H5–C4
barrier: 47.6 ± 0.5 kcal/mol
reaction energy: -23.8 ± 0.5 kcal/mol


reactant: C[NH:2]C.FC1=[CH:1]C1
product: C[NH+:2](C)[CH:1]1C[C-]1F
bonds: formed C1–N2
barrier: 24.9 ± 0.5 kcal/mol
reaction energy: +12.7 ± 0.5 kcal/mol